Calculated reactions, lowest barriers found (gas phase, electronic energies; reactants and products apart; closed-shell steps only; from a machine-learned potential)

reaction, barrier, reaction energy (kcal/mol)
C=CC(=O)[C@H](C)[C@H](O)S >> C=CC(=O)C(C)C=S.O  36.4 ± 0.6  +15.2 ± 0.6
C=CC(=O)[C@H](C)[C@H](O)S >> C=CC(=O)C(C)C=O.S  50.5 ± 0.7  +13.9 ± 0.6
C=CC(=O)[C@H](C)[C@H](O)S >> C=CC(=O)CC.OC=S  77.7 ± 0.6  +11.3 ± 0.6
C[C@H]1CO[C@](C)(C[SiH3])[C@@H](F)C1 >> C=C(C)[C@H]1C[C@@H](C)CO1.F[SiH3]  56.8 ± 0.8  -12.1 ± 0.8
C[C@H]1CO[C@](C)(C[SiH3])[C@@H](F)C1 >> C=C(C)C[C@H](F)[C@](C)(O)C[SiH3]  84.6 ± 0.8  +10.7 ± 0.8
C[C@H]1CO[C@](C)(C[SiH3])[C@@H](F)C1 >> C[C@@H](C=O)C[C@H](F)[C@@H](C)C[SiH3]  92.6 ± 2.2  +6.6 ± 0.8
C[C@H]1CO[C@](C)(C[SiH3])[C@@H](F)C1 >> CC1=C(F)CC(C)CO1.C[SiH3]  103.6 ± 2.1  +20.5 ± 0.8
C[C@H]1CO[C@](C)(C[SiH3])[C@@H](F)C1 >> C/C(=C\[SiH3])OCC(C)CCF  109.5 ± 0.8  +18.4 ± 0.8
C[C@H]1CO[C@](C)(C[SiH3])[C@@H](F)C1 >> C=CCO[C@](C)(C[SiH3])[C@H](C)F  114.6 ± 0.8  +24.7 ± 0.8
CNC1(O)CN(C#N)CO1 >> CNC(=O)CN(C#N)CO  29.2 ± 0.7  -11.3 ± 0.7
CNC1(O)CN(C#N)CO1 >> C/N=C1\CN(C#N)CO1.O  54.4 ± 0.7  +15.3 ± 0.7
CNC1(O)CN(C#N)CO1 >> CNC(=O)OCN(C)C#N  60.8 ± 0.7  -17.7 ± 0.7
CNC1(O)CN(C#N)CO1 >> C=NCC(O)(NC)OC#N  69.5 ± 0.8  +15.5 ± 0.7
C=CN/C(N)=C(\CC)C(=C)C >> C=CNC(=N)C(CC)=C(C)C  24.9 ± 0.8  -10.6 ± 0.8
C=CN/C(N)=C(\CC)C(=C)C >> C.C=C/N=C(\N)C(=C)C(=C)C  63.6 ± 0.8  +11.2 ± 0.8
CC(=S)SC(O)Br >> CC(=S)S.O=CBr  19.3 ± 0.5  +10.4 ± 0.5
CC(=S)SC(O)Br >> Br.CC(=S)SC=O  29.1 ± 0.5  +10.5 ± 0.6
CC(=S)SC(O)Br >> CC(=S)Br.OC=S  38.8 ± 0.5  +14.6 ± 0.5
CC(=S)SC(O)Br >> C[C@]1(S)O[C@H](Br)S1  55.7 ± 0.5  +13.0 ± 0.5
CC(=S)SC(O)Br >> CC(O)=S.S=CBr  59.1 ± 0.5  +14.2 ± 0.5
CC(=S)SC(O)Br >> C=C(S)SC(O)Br  62.5 ± 0.5  +11.4 ± 0.5
C=CSN=N.CNP(N)CBr >> CC(SN=N)N(C)P(N)CBr  55.2 ± 0.8  -18.0 ± 0.8
CC(NN)C(F)=C=C=O >> C/C=C(\F)C=C=O.N=N  44.5 ± 0.7  +7.8 ± 0.6
CC(NN)C(F)=C=C=O >> C/C(N[NH3+])=C(\F)C#C[O-]  48.1 ± 0.7  +26.7 ± 0.7
CC(NN)C(F)=C=C=O >> C/C=N/N.O=CC#CF  61.0 ± 0.7  +40.7 ± 0.6
CC(NN)C(F)=C=C=O >> CC1C(F)=C=C(O)N1N  61.0 ± 0.6  +7.3 ± 0.6
CC(NN)C(F)=C=C=O >> CC1C(F)=CC(=O)N1N  64.8 ± 0.6  -46.3 ± 0.6
CC(NN)C(F)=C=C=O >> CC(=C=C=C=O)NN.F  69.8 ± 0.6  +22.1 ± 0.7
CC(NN)C(F)=C=C=O >> C[C@H]1NN[C@]1(F)C=C=O  78.3 ± 0.6  -6.7 ± 0.6
CC(NN)C(F)=C=C=O >> C.N/N=C\C(F)=C=C=O  108.4 ± 0.7  +6.5 ± 0.7
C[SiH2]C(C(C)=N)C(=O)S >> C[SiH2]C(C(C)=N)C(O)=S  31.1 ± 0.7  +2.3 ± 0.6
C[SiH2]C(C(C)=N)C(=O)S >> C[SiH2]/C=C(/C)N.O=C=S  32.7 ± 0.7  -4.8 ± 0.6
C[SiH2]C(C(C)=N)C(=O)S >> C[SiH2]/C(C(C)=N)=C(\O)S  62.9 ± 0.7  +12.5 ± 0.6
C[SiH2]C(C(C)=N)C(=O)S >> C=C(N)C([SiH2]C)C(=O)S  67.9 ± 0.6  +4.8 ± 0.6
C[SiH2]C(C(C)=N)C(=O)S >> C[SiH2]CC(C)=N.O=C=S  70.8 ± 0.6  -6.3 ± 0.6
C[SiH2]C(C(C)=N)C(=O)S >> C=C1N[C@](O)(S)[C@@H]1[SiH2]C  75.8 ± 0.7  +28.2 ± 0.6
C[SiH2]C(C(C)=N)C(=O)S >> C[SiH2][C@H]1C(C)=N[C@]1(O)S  78.8 ± 0.7  +22.7 ± 0.6
CC[C@]1(C)C[SiH2][C@H](C)NC1=O >> CC[C@]1(C)C[SiH2][C@H](C)N=C1O  42.3 ± 0.8  +12.1 ± 0.8
CC[C@]1(C)C[SiH2][C@H](C)NC1=O >> C=C[SiH2]CC(C)(CC)C(N)=O  80.9 ± 0.8  +10.9 ± 0.8
CC[C@]1(C)C[SiH2][C@H](C)NC1=O >> C=[SiH]C(C)N/C(O)=C(\C)CC  101.0 ± 0.8  +60.0 ± 0.8
CC[C@]1(C)C[SiH2][C@H](C)NC1=O >> CCNC(=O)C(C)(C=[SiH2])CC  101.8 ± 0.8  +38.4 ± 0.8
CCC#CC#CBr >> CC=C=C=C=CBr  77.2 ± 0.6  +1.4 ± 0.5
CCC#CC#CBr >> BrC=C=C=C1CC1  83.7 ± 0.5  +11.1 ± 0.5
CCC#CC#CBr >> BrC#CC=C1CC1  88.5 ± 2.1  +9.0 ± 0.5
CCC#CC#CBr >> C#CC#CBr.C=C  111.3 ± 0.5  +31.3 ± 0.5
CSC(O)C(C)=C=O >> CC(=C=O)C=O.CS  41.0 ± 0.6  +6.0 ± 0.6
CSC(O)C(C)=C=O >> C/C(C=O)=C/O.C=S  45.8 ± 0.6  +13.6 ± 0.6
CSC(O)C(C)=C=O >> CC#CO.CSC=O  46.0 ± 0.6  +35.8 ± 0.6
CSC(O)C(C)=C=O >> C/C(C=O)=C\O.C=S  46.7 ± 0.6  +17.3 ± 0.6
CSC(O)C(C)=C=O >> CC=C=O.CSC=O  57.7 ± 0.6  +6.7 ± 0.6
CSC(O)C(C)=C=O >> C[C@H]1C(=O)CS[C@H]1O  60.5 ± 0.6  -25.9 ± 0.6
CSC(O)C(C)=C=O >> CSC1OC(O)=C1C  70.3 ± 0.6  +13.2 ± 0.6
C=CCNC.NCC(F)ON >> CNC[C@H](C)NO[C@@H](F)CN  60.6 ± 0.8  -20.1 ± 0.8
C=CCNC.NCC(F)ON >> CNCCCNOC(F)CN  79.6 ± 0.8  -20.6 ± 0.8
C=CCNC.NCC(F)ON >> CNCCC[C@H](N)[C@H](F)ON  85.9 ± 0.8  -25.8 ± 0.8